Calculated relative energies of isomers, kcal/mol (electronic energies, gas phase; best shapes found; ±0.6 kcal/mol)

| isomer | energy |
|---|---|
| C=NCOC(=S)C(Br)OC | 0.0 |
| CN1CO/C(=C/OCBr)S1 | 6.1 |
| CO/C(Br)=C1/OCN(C)S1 | 8.1 |

| isomer | energy |
|---|---|
| C[C@@H]1CCC(=O)[C@]1(C)Cl | 0.0 |
| C[C@@H]1CC[C@]1(C)C(=O)Cl | 15.3 |
| CC(=C=O)CCC(C)Cl | 23.9 |
| C/C=C/C/C(C)=C(\O)Cl | 31.2 |
| C=CCC/C(C)=C(\O)Cl | 33.6 |